Computed reactant, transition state and product (gas phase, no zero-point energy; ±0.017 eV)

C=C(/C=C\C)/C(C)=C\C → C=C/C=C(C)/C(C)=C\C ([1,5] hydrogen shift)

23
reactant, positions in Å
C -0.97 0.30 1.20
C -0.07 -0.03 0.27
C 1.38 0.14 0.48
C 2.01 1.21 1.00
C 1.38 2.49 1.44
C -0.47 -0.60 -1.04
C 0.01 0.16 -2.25
C -1.19 -1.73 -1.17
C -1.69 -2.62 -0.08
H -2.03 0.17 1.00
H -0.68 0.69 2.16
H 2.00 -0.69 0.15
H 3.08 1.15 1.09
H 0.37 2.60 1.06
H 1.33 2.55 2.53
H 1.98 3.34 1.10
H 1.09 0.27 -2.24
H -0.28 -0.34 -3.17
H -0.41 1.17 -2.26
H -1.42 -2.05 -2.18
H -1.27 -2.34 0.89
H -2.77 -2.57 -0.00
H -1.43 -3.66 -0.29

23
transition state, 1.61 eV above the reactant
C -0.74 0.72 0.97
C 0.17 0.02 0.13
C 1.55 0.25 0.26
C 2.03 1.38 0.90
C 1.24 2.20 1.73
C -0.33 -0.69 -1.08
C 0.19 -0.21 -2.41
C -1.21 -1.69 -1.00
C -1.77 -2.31 0.24
H -1.76 0.77 0.60
H -0.69 0.57 2.04
H 2.22 -0.28 -0.41
H 2.98 1.76 0.55
H -0.01 1.91 1.13
H 0.84 1.80 2.66
H 1.57 3.23 1.85
H 1.27 -0.33 -2.48
H -0.27 -0.77 -3.22
H -0.03 0.85 -2.55
H -1.54 -2.14 -1.93
H -1.33 -1.89 1.14
H -2.85 -2.18 0.30
H -1.59 -3.38 0.24

23
product, 0.07 eV relative to the reactant
C -0.95 0.89 0.77
C 0.12 0.28 -0.09
C 1.41 0.66 -0.03
C 2.03 1.64 0.86
C 1.64 2.00 2.09
C -0.30 -0.72 -1.12
C 0.21 -0.50 -2.52
C -1.11 -1.75 -0.85
C -1.66 -2.15 0.48
H -1.92 0.79 0.29
H -1.03 0.42 1.75
H 2.10 0.22 -0.75
H 2.92 2.11 0.47
H -0.74 1.94 0.94
H 0.80 1.54 2.59
H 2.20 2.73 2.65
H 1.30 -0.57 -2.57
H -0.20 -1.25 -3.20
H -0.06 0.49 -2.88
H -1.39 -2.38 -1.69
H -1.09 -1.72 1.30
H -2.70 -1.86 0.59
H -1.61 -3.24 0.59

Bond lengths, start to saddle to product (Å; atoms in order): C5–H14 1.09, 1.42, 2.65; C1–H14 2.67, 1.41, 1.09


CNC(Cl)OC → C/N=C/OC.Cl (loss of hydrogen chloride)

14
reactant, positions in Å
C 1.20 0.43 1.92
N 0.91 0.72 0.52
C -0.12 -0.02 -0.04
Cl 0.22 -1.90 0.03
O -0.26 0.34 -1.35
C -1.39 -0.23 -2.00
H 1.96 1.13 2.26
H 1.54 -0.59 2.08
H 0.30 0.60 2.51
H 1.73 0.68 -0.06
H -1.04 0.03 0.54
H -1.45 0.26 -2.97
H -2.30 -0.04 -1.43
H -1.26 -1.31 -2.13

14
transition state, 0.76 eV above the reactant
C 1.14 0.33 1.93
N 0.93 0.51 0.51
C -0.23 0.51 -0.03
Cl 1.07 -2.12 -0.56
O -0.35 0.57 -1.32
C -1.46 -0.16 -1.88
H 1.91 1.00 2.27
H 1.43 -0.71 2.09
H 0.21 0.54 2.46
H 1.64 0.09 -0.12
H -1.13 0.49 0.59
H -1.59 0.24 -2.88
H -2.36 0.01 -1.28
H -1.18 -1.21 -1.89

14
product, 0.23 eV relative to the reactant
C 0.96 -0.11 1.92
N 0.81 -0.15 0.48
C -0.32 0.10 -0.00
Cl 3.45 -0.86 -0.97
O -0.52 0.09 -1.32
C -1.86 0.34 -1.73
H 1.72 0.63 2.18
H 1.30 -1.08 2.28
H 0.03 0.15 2.43
H 2.28 -0.55 -0.44
H -1.20 0.35 0.61
H -1.86 0.33 -2.81
H -2.20 1.31 -1.37
H -2.53 -0.45 -1.36

Changing bonds at start, saddle and product (Å; atoms numbered as listed): N2–H10 1.01, 1.03, 1.77; C3–Cl4 1.92, 2.99, 4.01; Cl4–H10 3.00, 2.33, 1.32


O=C1CC[C@@H]2CO[C@H]12 → C=O.O=C1C=CCC1 (retro-[2+2] cycloaddition)

16
reactant, positions in Å
O -2.00 -1.28 1.40
C -1.01 -0.74 0.97
C -0.25 0.40 1.61
C 0.60 1.01 0.48
C 0.85 -0.13 -0.53
C 0.21 0.10 -1.90
O -1.00 -0.58 -1.49
C -0.31 -1.11 -0.33
H -0.92 1.10 2.10
H 0.39 -0.04 2.38
H 0.05 1.81 0.00
H 1.53 1.43 0.85
H 1.86 -0.52 -0.51
H 0.70 -0.44 -2.72
H 0.02 1.13 -2.20
H -0.13 -2.19 -0.42

16
transition state, 2.36 eV above the reactant
O -2.19 -1.67 1.03
C -1.20 -1.02 0.72
C -0.60 0.13 1.50
C 0.79 0.34 0.89
C 0.74 -0.26 -0.54
C 0.36 0.75 -1.61
O -0.95 1.15 -1.39
C -0.43 -1.19 -0.49
H -0.58 -0.09 2.56
H -1.24 1.00 1.34
H 1.09 1.38 0.87
H 1.54 -0.21 1.47
H 1.67 -0.76 -0.81
H 0.46 0.31 -2.61
H 0.97 1.67 -1.63
H -0.68 -1.92 -1.25

16
product, -0.20 eV relative to the reactant
O -1.88 -1.00 -0.33
C -0.82 -0.79 0.21
C -0.58 0.17 1.37
C 0.95 0.25 1.50
C 1.45 -0.84 0.59
C -0.88 1.07 -2.49
O -0.19 1.50 -1.59
C 0.48 -1.40 -0.13
H -1.03 -0.26 2.26
H -1.05 1.12 1.17
H 1.32 1.21 1.14
H 1.31 0.13 2.52
H 2.50 -1.08 0.52
H -1.70 0.37 -2.28
H -0.69 1.36 -3.53
H 0.59 -2.17 -0.89

Bond lengths, start to saddle to product (Å; atoms in order): C5–C6 1.53, 1.52, 4.30; O7–C8 1.45, 2.56, 3.32